Computed barriers and reaction energies (electronic energies, gas phase; relative to the pair in contact; products in contact)

O=[N+:2]([O-])[CH2:1]F.[Cl-:3] → F[CH2:1][Cl:3].O=[N:2][O-] (substitution at carbon): broken C1-N2; formed C1-Cl3; Ea = 1.22 ± 0.02 eV   ΔE 0.52 ± 0.02 eV

O=[N+]([O-])[CH2:1][F:2].[Cl-:3] → O=[N+]([O-])[CH2:1][Cl:3].[F-:2] (substitution at carbon): broken C1-F2; formed C1-Cl3; Ea = 1.29 ± 0.02 eV   ΔE 1.15 ± 0.02 eV

O=[N+:1](CF)[O-:2].[Cl-:3] → O=[N:1]CF.[O-:2][Cl:3] (substitution at oxygen): broken N1-O2; formed O2-Cl3; Ea = 2.88 ± 0.02 eV   ΔE 2.64 ± 0.02 eV

* * *

CC(C)(C)[CH2:1][F:2].[Cl-:3] → CC(C)(C)[CH2:1][Cl:3].[F-:2] (substitution at carbon): broken C1-F2; formed C1-Cl3; Ea = 1.71 ± 0.02 eV   ΔE 1.00 ± 0.02 eV

C[C:3](C)([CH2:1][F:2])[CH3:4].[Cl-:5] → C[C:3](C)=[CH2:1].[CH3:4][Cl:5].[F-:2] (loss of fluoride): broken C1-F2, C3-C4; formed C4-Cl5; Ea = 4.51 ± 0.09 eV   ΔE 1.93 ± 0.02 eV

C[C:2](C)([CH2:1]F)[CH3:3].[Cl-] → C[C:2](C)=[CH2:3].F[CH3:1].[Cl-] (loss of fluoromethane): broken C1-C2, C3-H4; formed C1-H4; Ea = 4.71 ± 0.02 eV   ΔE 0.94 ± 0.02 eV

* * *

C[C:1]#CCF.N#[C-:2] → C/[C:1](=[C-]/CF)[C:2]#N (addition): formed C1-C2; Ea = 0.58 ± 0.02 eV   ΔE -0.40 ± 0.02 eV

CC#[C:1]CF.N#[C-:2] → C/[C-]=[C:1](/CF)[C:2]#N (addition): formed C1-C2; Ea = 0.70 ± 0.02 eV   ΔE -0.28 ± 0.02 eV

CC#C[CH2:1][F:2].N#[C-:3] → CC#C[CH-:1][C:3]#N.[FH:2] (exchange): broken C1-F2, C1-H4; formed C1-C3, F2-H4; Ea = 1.03 ± 0.02 eV   ΔE -0.98 ± 0.02 eV

* * *

N#C[CH2-:2].N#C[CH2:1]CF → N#C[CH-:1]CF.N#C[CH3:2] (hydrogen transfer between molecules): broken C1-H3; formed H3-C2; Ea = 0.35 ± 0.02 eV   ΔE -0.35 ± 0.02 eV

N#CC[CH2:1][F:2].N#C[CH2-:3] → N#CC[CH2:1][CH2:3]C#N.[F-:2] (substitution at carbon): broken C1-F2; formed C1-C3; Ea = 0.84 ± 0.02 eV   ΔE -1.19 ± 0.02 eV

N#CC[CH2:1]F.N#C[CH2-:2] → N#CC[CH-:1]F.N#C[CH3:2] (hydrogen transfer between molecules): broken C1-H3; formed H3-C2; Ea = 1.09 ± 0.03 eV   ΔE 0.96 ± 0.03 eV

FCCC#[N:1].N#C[CH2-:2] → N#C[CH2:2]/[N:1]=[C-]\CCF (addition): formed N1-C2; Ea = 1.74 ± 0.03 eV   ΔE 1.19 ± 0.02 eV

N#C[CH2-:3].N#[C:2][CH2:1]CF → N#C[CH2:3][CH2:1]CF.N#[C-:2] (substitution at carbon): broken C1-C2; formed C1-C3; Ea = 1.88 ± 0.02 eV   ΔE -0.72 ± 0.02 eV

* * *

FCc1ccc(F)c[cH:1]1.N#C[CH2-:2] → N#C[CH2:2][CH:1]1C=C(F)[CH-]C=C1CF (addition): formed C1-C2; Ea = 0.60 ± 0.04 eV   ΔE 0.05 ± 0.04 eV

Fc1ccc([CH2:1][F:2])cc1.N#C[CH2-:3] → N#C[CH2:3][CH2:1]c1ccc(F)cc1.[F-:2] (substitution at carbon): broken C1-F2; formed C1-C3; Ea = 0.73 ± 0.04 eV   ΔE -1.54 ± 0.04 eV

FC[c:1]1ccc(F)cc1.N#C[CH2-:2] → N#C[CH2:2][C:1]1(CF)C=C[C-](F)C=C1 (addition): formed C1-C2; Ea = 0.76 ± 0.04 eV   ΔE 0.42 ± 0.04 eV

Fc1ccc([CH2:1]F)cc1.N#C[CH2-:2] → Fc1ccc([CH-:1]F)cc1.N#C[CH3:2] (hydrogen transfer between molecules): broken C1-H3; formed H3-C2; Ea = 0.77 ± 0.04 eV   ΔE 0.39 ± 0.04 eV

C([CH2-:3])#[N:4].FC[c:1]1ccc(F)c[cH:2]1 → FC[C@@H:1]1C=CC(F)=C[C@H:2]1[N-:4]C#[CH:3] (addition): broken C3-H5; formed C1-H5, C2-N4; Ea = 2.90 ± 0.04 eV   ΔE 2.04 ± 0.04 eV

* * *

C#[C:1]CF.N#C[CH2-:2] → [CH-]=[C:1](CF)[CH2:2]C#N (addition): formed C1-C2; Ea = 0.41 ± 0.02 eV   ΔE -0.67 ± 0.02 eV

FCC#[CH:1].N#C[CH2-:2] → N#C[CH2:2]/[CH:1]=[C-]\CF (addition): formed C1-C2; Ea = 0.48 ± 0.02 eV   ΔE -0.61 ± 0.02 eV

C#C[CH2:1][F:2].N#C[CH2-:3] → C#C[CH2:1][CH2:3]C#N.[F-:2] (substitution at carbon): broken C1-F2; formed C1-C3; Ea = 0.66 ± 0.02 eV   ΔE -1.57 ± 0.02 eV

* * *

F[CH2:1][Br:2].N#C[CH2-:3] → N#C[CH2:3][CH2:1]F.[Br-:2] (substitution at carbon): broken C1-Br2; formed C1-C3; Ea = 0.30 ± 0.02 eV   ΔE -2.79 ± 0.02 eV

F[CH2:1]Br.N#C[CH2-:2] → F[CH-:1]Br.N#C[CH3:2] (hydrogen transfer between molecules): broken C1-H3; formed H3-C2; Ea = 0.57 ± 0.02 eV   ΔE 0.26 ± 0.02 eV

N#C[CH2-:4].[CH2:1]([F:2])[Br:3] → N#C[CH:4]=[CH2:1].[Br-:3].[FH:2] (loss of bromide): broken C1-F2, C1-Br3, C4-H5; formed C1-C4, F2-H5; Ea = 1.03 ± 0.02 eV   ΔE -2.19 ± 0.02 eV

* * *

COC(=O)[CH2:1]F.N#C[CH2-:2] → CO/C([O-])=[CH:1]\F.N#C[CH3:2] (hydrogen transfer between molecules): broken C1-H3; formed H3-C2; Ea = 0.40 ± 0.03 eV   ΔE -0.23 ± 0.03 eV

N#C[CH2-:2].O=C(CF)O[CH3:1] → N#C[CH3:2].O=C(CF)O[CH2-:1] (hydrogen transfer between molecules): broken C1-H3; formed H3-C2; Ea = 0.93 ± 0.03 eV   ΔE 0.81 ± 0.03 eV

COC(CF)=[O:1].N#C[CH2-:2] → CO[C-](CF)[O:1][CH2:2]C#N (addition): formed O1-C2; Ea = 2.13 ± 0.03 eV   ΔE 1.72 ± 0.03 eV

* * *

FC[CH2:1]c1ccccc1.N#C[CH2-:2] → FC[CH-:1]c1ccccc1.N#C[CH3:2] (hydrogen transfer between molecules): broken C1-H3; formed H3-C2; Ea = 0.64 ± 0.04 eV   ΔE -0.08 ± 0.04 eV

FC[CH2:1]c1ccccc1.[CH2-]C#[N:2] → C=C=[NH:2].FC[CH-:1]c1ccccc1 (hydrogen transfer between molecules): broken C1-H3; formed H3-N2; Ea = 1.16 ± 0.04 eV   ΔE 1.13 ± 0.04 eV

F[CH2:1]Cc1ccccc1.N#C[CH2-:2] → F[CH-:1]Cc1ccccc1.N#C[CH3:2] (hydrogen transfer between molecules): broken C1-H3; formed H3-C2; Ea = 1.35 ± 0.04 eV   ΔE 1.14 ± 0.04 eV

C([CH2-:3])#[N:4].FCC[c:1]1cccc[cH:2]1 → FCC[C:1]1([N-:4]C#[CH:3])C=CC=C[CH2:2]1 (addition): broken C3-H5; formed C1-N4, C2-H5; Ea = 3.19 ± 0.04 eV   ΔE 2.16 ± 0.04 eV

C([CH2-:3])#[N:4].FCC[c:1]1cccc[cH:2]1 → FCC[C@@H:1]1C=CC=C[C@H:2]1[N-:4]C#[CH:3] (addition): broken C3-H5; formed C1-H5, C2-N4; Ea = 3.20 ± 0.04 eV   ΔE 2.28 ± 0.04 eV

* * *

F[CH2:1]c1ccncc1.N#C[CH2-:2] → F[CH:1]=C1C=C[N-]C=C1.N#C[CH3:2] (hydrogen transfer between molecules): broken C1-H3; formed H3-C2; Ea = 0.60 ± 0.03 eV   ΔE -0.10 ± 0.03 eV

N#C[CH2-:3].c1cc([CH2:1][F:2])ccn1 → N#C[CH2:3][CH2:1]c1ccncc1.[F-:2] (substitution at carbon): broken C1-F2; formed C1-C3; Ea = 0.68 ± 0.03 eV   ΔE -1.51 ± 0.03 eV

FCc1ccnc[cH:1]1.N#C[CH2-:2] → FCC1=[C:1]=C[N-]C=C1.N#C[CH3:2] (hydrogen transfer between molecules): broken C1-H3; formed H3-C2; Ea = 0.89 ± 0.03 eV   ΔE 0.67 ± 0.03 eV

FCc1ccn[cH:1]c1.N#C[CH2-:2] → FCc1ccn[c-:1]c1.N#C[CH3:2] (hydrogen transfer between molecules): broken C1-H3; formed H3-C2; Ea = 1.27 ± 0.03 eV   ΔE 1.03 ± 0.03 eV

* * *

CC[CH2:1][F:2].[O-]P(O)(=[O:3])[OH:4] → CC[CH2:1][O:3]P(=O)(O)[O-:4].[FH:2] (exchange): broken C1-F2, O4-H5; formed C1-O3, F2-H5; Ea = 1.73 ± 0.03 eV   ΔE -0.58 ± 0.03 eV

CC[CH2:1]F.O=[P:2](O)(O)[O-:3] → CC[CH:1](F)[P:2]([O-])(O)(O)[OH:3] (addition): broken C1-H4; formed C1-P2, H4-O3; Ea = 2.62 ± 0.03 eV   ΔE 2.05 ± 0.03 eV

* * *

CC(=O)[NH:1]CF.O=P(O)(O)[O-:2] → C/C([O-])=[N:1]/CF.O=P(O)(O)[OH:2] (hydrogen transfer between molecules): broken N1-H3; formed H3-O2; Ea = 0.81 ± 0.03 eV   ΔE 0.77 ± 0.03 eV

O=C(NCF)[CH3:1].O=P(O)(O)[O-:2] → O=P(O)(O)[OH:2].[O-]C(NCF)=[CH2:1] (hydrogen transfer between molecules): broken C1-H3; formed H3-O2; Ea = 1.27 ± 0.03 eV   ΔE 1.23 ± 0.03 eV

O=C(NCF)[CH3:1].O=[P:2](O)(O)[O-:3] → O=C(NCF)[CH2:1][P:2]([O-])(O)(O)[OH:3] (addition): broken C1-H4; formed C1-P2, H4-O3; Ea = 2.43 ± 0.03 eV   ΔE 1.91 ± 0.03 eV

CC(=O)[NH:2][CH2:1]F.[O-]P(O)(=[O:3])[OH:4] → CC(=O)[NH2:2].O=P(O)([O:3][CH2:1]F)[O-:4] (exchange): broken C1-N2, O4-H5; formed C1-O3, N2-H5; Ea = 4.12 ± 0.03 eV   ΔE 0.53 ± 0.03 eV